Lowest calculated barriers found (electronic energies, gas phase; reactants and products apart; closed-shell steps only; machine-learned potential)

**OCC1CCOCO1**
- OC1CCOCOC1: barrier 72.5 ± 0.3 kcal/mol; reaction energy 1.5 ± 0.3 kcal/mol
- O/C=C\CCOCO: barrier 74.3 ± 0.3 kcal/mol; reaction energy 10.8 ± 0.3 kcal/mol
- C=CCO.C=O.C=O: barrier 74.3 ± 0.3 kcal/mol; reaction energy 52.3 ± 0.4 kcal/mol
- C=CC(CO)OCO: barrier 83.8 ± 0.3 kcal/mol; reaction energy 13.5 ± 0.3 kcal/mol
- OC/C=C/COCO: barrier 84.0 ± 0.3 kcal/mol; reaction energy 16.2 ± 0.3 kcal/mol
- CCC(CO)OC=O: barrier 92.0 ± 2.0 kcal/mol; reaction energy -14.7 ± 0.3 kcal/mol
- C1COCOC1.C=O: barrier 105.5 ± 0.3 kcal/mol; reaction energy 23.3 ± 0.3 kcal/mol  (loss of formaldehyde)

**C=C=C(C#COC)ONCC**
- C=CC(=O)C#COC.CC=N: barrier 25.9 ± 0.8 kcal/mol; reaction energy -51.3 ± 0.8 kcal/mol
- CC#CC#COC.CCN=O: barrier 38.0 ± 0.9 kcal/mol; reaction energy 8.5 ± 0.8 kcal/mol
- C#CC(=C=COC)ONCC: barrier 50.2 ± 0.8 kcal/mol; reaction energy -5.2 ± 0.8 kcal/mol  ([1,5] hydrogen shift)
- C=C=C=C=C(OC)ONCC: barrier 58.2 ± 0.8 kcal/mol; reaction energy -9.7 ± 0.8 kcal/mol  ([1,3] shift of a group)
- CCN1OC(C#COC)=C1C: barrier 73.6 ± 0.8 kcal/mol; reaction energy -18.5 ± 0.8 kcal/mol

**CC1C2=C=CCC=NN21**
- C/C=C1\C2=CCC=NN21: barrier 21.9 ± 0.6 kcal/mol; reaction energy -27.0 ± 0.6 kcal/mol  ([1,3] shift of a group)
- CC1N=C1C1=CCC=N1: barrier 32.4 ± 2.1 kcal/mol; reaction energy -64.3 ± 0.7 kcal/mol  ([1,3] shift of a group)
- C=CC1=C=CCCN=N1: barrier 35.7 ± 0.7 kcal/mol; reaction energy -23.5 ± 0.6 kcal/mol
- C=CN1C#CCCC=N1: barrier 54.7 ± 0.7 kcal/mol; reaction energy -13.5 ± 0.6 kcal/mol

**C[C@H]1[C@H](C)C(C)(C)[C@@H]1F**
- CC1=CC(C)(C)C1C.F: barrier 64.2 ± 0.7 kcal/mol; reaction energy 18.0 ± 0.6 kcal/mol  (loss of hydrogen fluoride)
- C/C=C/F.CC=C(C)C: barrier 69.8 ± 2.1 kcal/mol; reaction energy 25.6 ± 0.6 kcal/mol  (retro-[2+2] cycloaddition)

**C/C(F)=C/C(C)(C)CS**
- C=S.CC(C)=CC(C)F: barrier 45.9 ± 0.6 kcal/mol; reaction energy 26.8 ± 0.6 kcal/mol
- C[C@H](F)[C@@H]1SCC1(C)C: barrier 54.3 ± 2.1 kcal/mol; reaction energy -5.8 ± 0.6 kcal/mol
- CC1(C)CSC(C)(F)C1: barrier 55.7 ± 2.1 kcal/mol; reaction energy -21.9 ± 0.6 kcal/mol
- C=C=CC(C)(C)CS.F: barrier 71.0 ± 0.6 kcal/mol; reaction energy 26.2 ± 0.6 kcal/mol  (loss of hydrogen fluoride)
- C/C(F)=C/C(C)C.C=S: barrier 77.0 ± 0.6 kcal/mol; reaction energy 28.5 ± 0.6 kcal/mol
- C/C(F)=C/CC(C)CS: barrier 133.8 ± 0.8 kcal/mol; reaction energy -0.3 ± 0.6 kcal/mol

**C/N=N\S.NC(=O)N=S**
- C/N=N\S.N=C(O)N=S: barrier 29.6 ± 2.1 kcal/mol; reaction energy 14.4 ± 2.1 kcal/mol  (hydrogen shift, carried by another molecule)

**CC=C=C(O)F.C[C@H]1N[C@H](F)S1**
- C/C=C\[C@](O)(F)N1[C@H](C)S[C@H]1F: barrier 48.9 ± 0.8 kcal/mol; reaction energy -44.6 ± 0.8 kcal/mol  (addition)

**CCC(C)CCCCN**
- C=CCCC(C)CC.N: barrier 75.7 ± 0.7 kcal/mol; reaction energy 13.9 ± 0.6 kcal/mol  (loss of ammonia)
- C=N.CCCC(C)CC: barrier 86.5 ± 2.1 kcal/mol; reaction energy 20.8 ± 0.6 kcal/mol
- C.C/C=C/CCCCN: barrier 93.5 ± 2.1 kcal/mol; reaction energy 18.6 ± 0.6 kcal/mol  (loss of methane)